Calculated reactions, lowest barriers found (electronic energies, gas phase; reactants and products apart; from a machine-learned potential)

reaction, barrier, reaction energy (kJ/mol)
CCC(C=O)[SiH](C)C>>CC/C=C/O[SiH](C)C  133 ± 2  -58 ± 2
CCC(C=O)[SiH](C)C>>CCC=C=O.C[SiH2]C  244 ± 2  +138 ± 2
CCC(C=O)[SiH](C)C>>C=C.C[SiH](C)/C=C\O  256 ± 2  +137 ± 2
CCC(C=O)[SiH](C)C>>CC/C(=C/O)[SiH](C)C  265 ± 2  +34 ± 2
CCC(C=O)[SiH](C)C>>C/C=C\C=O.C[SiH2]C  324 ± 2  +131 ± 2
CC(Cl)C1=NNOC(Cl)=N1>>CC(Cl)/C(N=N)=N/C(=O)Cl  23 ± 3  -103 ± 3
CSC1(O)CN=C=CC1=O>>CSC(=O)C/N=C1C=C/1O  173 ± 3  +20 ± 3
CSC1(O)CN=C=CC1=O>>CN=C=CC(=O)C(=O)SC  211 ± 3  -116 ± 3
CSC1(O)CN=C=CC1=O>>CS.O=C1C=C=NCC1=O  234 ± 3  +91 ± 3
CSC1(O)CN=C=CC1=O>>CSC1(O)CN=C=C=C1O  302 ± 3  +138 ± 3
CSC1(O)CN=C=CC1=O>>CSC1=CN=C=CC1=O.O  310 ± 3  +44 ± 3
C=c1onc/c1=C\C.FC1=C(Cl)CN1>>C[C@H]1c2cnoc2C[C@@]2(F)NC[C@@]12Cl  38 ± 4  -295 ± 4
C=c1onc/c1=C\C.FC1=C(Cl)CN1>>C=C1O[N-]C=C1[C@H](C)[C@@]1(Cl)C[NH+]=C1F  69 ± 5  +30 ± 9
C=c1onc/c1=C\C.FC1=C(Cl)CN1>>C[C@H]1c2cnoc2C[C@@]2(Cl)CN[C@@]12F  75 ± 4  -294 ± 4
C=c1onc/c1=C\C.FC1=C(Cl)CN1>>C=C1ON[C@H]([C@]2(Cl)CN=C2F)/C1=C\C  94 ± 4  -88 ± 4
C=c1onc/c1=C\C.FC1=C(Cl)CN1>>Cc1oncc1[C@H](C)[C@@H]1NC(F)=C1Cl  186 ± 9  -180 ± 4